Lowest calculated barriers found (gas phase, electronic energies; products apart, ions in contact; from a machine-learned potential, ±0.02 eV)

**C=CC(N)(Br)CC**

| product | reaction energy (eV) | barrier (eV) |
|---|---|---|
| C=CC(=[NH2+])CC.[Br-] | +0.24 | 0.77 |
| Br.C=C/C(N)=C/C | +0.79 | 0.92 |
| Br.C=C=C(N)CC | +1.52 | 1.50 |
| C=C[C@H](N)[C@H](C)Br | +0.21 | 2.35 |
| C/C=C(\N)Br.C=C | +1.29 | 2.96 |
| CC[C@]1(Br)N[C@@H]1C | +0.56 | 3.57 |